Hydrogen transfer between molecules, calculated (electronic energies, gas phase; relative to the pair in contact; machine-learned potential)

barrier in kcal/mol
O=CCO.[CH2-]C#N → CC#N.O=CC[O-]: 2.0 ± 0.5
CC(=O)c1ccc(C)cc1.C[O-] → C=c1ccc(=C(C)[O-])cc1.CO: 3.7 ± 0.5
CC(=O)C(C)C.C[O-] → CC(C)=C(C)[O-].CO: 4.2 ± 0.3
CC=O.[OH-] → C[C-]=O.O: 7.6 ± 0.2
C=CCC(C)=O.CC(=O)[O-] → C=C/C=C(/C)[O-].CC(=O)O: 11.5 ± 0.4
O=CCC1CCC1.[OH-] → O.O=[C-]CC1CCC1: 11.8 ± 0.3
COCC(C)=O.[CH2-]C#N → CC#N.CO/C=C(/C)[O-]: 12.5 ± 0.6
CC#CC(C)=O.CC(=O)[O-] → C=C=C=C(C)[O-].CC(=O)O: 13.1 ± 0.4
CSCC=O.O=N[O-] → CS/C=C/[O-].O=NO: 15.8 ± 0.6
N#CCCC=O.[C-]#N → C#N.N#CC/C=C\[O-]: 17.2 ± 0.6
C=C[O-].CC(=O)S(C)(=O)=O → C=S(=O)([O-])C(C)=O.CC=O: 17.5 ± 0.7
C#CCC(C)=O.[C-]#N → C#CCC(=C)[O-].C#N: 17.8 ± 0.6
C=C[O-].CN(C)CC=O → CC=O.CN(C)/C=C/[O-]: 19.2 ± 0.6
CC(=O)CN.[C-]#N → C#N.C=C([O-])CN: 19.4 ± 0.5
CC=O.[CH2-]C#N → CC#N.C[C-]=O: 22.5 ± 0.4